Calculated reactions, lowest barriers found (gas phase, no zero-point energy; reactants and products apart; closed-shell steps only; ±3 kJ/mol)

reaction, barrier, reaction energy (kJ/mol)
CNC1CCCON1C >> C/N=C/CCCONC  237  54
CNC1CCCON1C >> C=NC(CCCO)NC  255  -80
CNC1CCCON1C >> C=CCC(NC)N(C)O  342  65
N#CC(O)CF.O=CC(=O)SN=O >> O=CC(=O)/N=C(\ON=S)C(O)CF  156  -21
N#CC(O)CF.O=CC(=O)SN=O >> N#CC(O)(CF)N=O.O=CC(O)=S  184  2
N#CC(O)CF.O=CC(=O)SN=O >> O=CC(=O)/C(=N\SN=O)C(O)CF  249  -9
C=CC(F)(S)NN(O)C(O)=S >> C=CC(F)(S)/[NH+]=N/C(=O)[S-].O  74  16
C=CC(F)(S)NN(O)C(O)=S >> C=CC(F)(S)NN(O)C(=O)S  130  -14
C=CC(F)(S)NN(O)C(O)=S >> C=CC(F)(S)/N=N/C(O)=S.O  215  -53
C=CC(F)(S)NN(O)C(O)=S >> C[C@H]1S[C@@]1(F)NN(O)C(O)=S  228  -16
CCC(Br)(ON)C(C)=C(C)C >> Br.C/C=C(/ON)C(C)=C(C)C  103  69
CCC(Br)(ON)C(C)=C(C)C >> CC/C(ON)=C(/C)C(C)(C)Br  107  8
CCC(Br)(ON)C(C)=C(C)C >> C/C(=C(/Br)ON)C(C)C.C=C  287  119